Isomers by computed energy, kJ/mol (electronic energies, gas phase; best shapes found; ±1.5 kJ/mol)

isomer,energy
C=CC(=O)C(C=C)CO,0
C[C@H]1OCC2=CCO[C@@H]21,2
C[C@H]1OCC2=CCO[C@H]21,5
C=CC1OCC=C1CO,27
C[C@H]1[C@H]2OC=C[C@@]12CO,39
OC[C@]12[C@@H]3CO[C@H]1[C@H]2C3,82

isomer,energy
C=NC(F)=S,0
FSC1=NC1,157
FN1CC1=S,292